Retro-[4+2] cycloaddition: 10 computed examples (gas phase, no zero-point energy; products apart; closed-shell steps only; machine-learned potential)

(barrier, reaction energy; kcal/mol)
O=NC1=NSCCC1 | C=C.C=C(N=O)N=S | 70.2 ± 2.1 | 70.3 ± 2.1
O=C1N=C(CO)CCO1 | C=C(CO)N=C=O.C=O | 50.1 ± 0.6 | 31.6 ± 0.6
CC1=NC(O)C=CC1 | C=C/C=C/O.CC#N | 49.7 ± 0.6 | 21.5 ± 0.6
C=C1CCSC(C)=N1 | C=C.C=C=NC(C)=S | 69.5 ± 0.6 | 55.6 ± 0.6
CC1=C=CSC=C1C | C#CC.CC#CC=S | 65.3 ± 0.6 | 41.3 ± 0.6
CC/C=C\C1=C=CCCO1 | C=CC#C/C=C\CC.C=O | 40.9 ± 0.5 | 6.5 ± 0.4
S=CC1=C2CN2CCO1 | C=C.O=C(C=S)C1=NC1 | 49.0 ± 0.7 | 22.9 ± 0.6
O=C=C1SC(=O)C2C=C12 | O=C=C=C1C=C1.O=C=S | 43.2 ± 0.6 | 1.8 ± 0.6
CC1=C(C)/C(=N/S)OCC1 | C=C(C)C(C)=C=NS.C=O | 69.1 ± 0.7 | 53.5 ± 0.7
CC(Cl)C1=NCCSC1 | C=NC(=C)C(C)Cl.C=S | 56.5 ± 0.6 | 48.8 ± 0.6